Calculated reaction path (gas phase, no zero-point energy; machine-learned potential, ±0.5 kcal/mol)

C[C@]12CSSC[C@H]1C2 → C[C@@]1(CS)C[C@@H]1C=S

Reactant (Å):
C 1.44 -1.18 -0.63
C 0.35 -0.16 -0.41
C 0.83 1.24 -0.72
S -0.29 2.57 -0.23
S -0.37 2.13 1.76
C -1.27 0.57 1.61
C -0.62 -0.46 0.71
C -1.05 -0.58 -0.74
H 1.81 -1.15 -1.66
H 2.29 -1.00 0.04
H 1.07 -2.19 -0.44
H 1.79 1.42 -0.24
H 0.97 1.35 -1.80
H -2.28 0.80 1.29
H -1.33 0.18 2.63
H -0.41 -1.40 1.21
H -1.73 0.19 -1.08
H -1.20 -1.56 -1.16

Transition state (Å), 63.4 kcal/mol above it:
C 1.41 -1.09 -0.78
C 0.28 -0.15 -0.45
C 0.61 1.27 -0.86
S -0.67 2.53 -0.91
S 0.17 1.52 2.64
C -1.06 0.56 1.74
C -0.49 -0.47 0.80
C -1.12 -0.70 -0.56
H 1.60 -1.11 -1.86
H 2.33 -0.78 -0.28
H 1.18 -2.10 -0.46
H 1.42 1.67 -0.24
H 1.01 1.26 -1.88
H -1.66 1.30 1.20
H -1.72 0.10 2.47
H -0.13 -1.36 1.31
H -1.90 -0.00 -0.84
H -1.24 -1.71 -0.91

Product (Å), at 21.4 kcal/mol:
C 1.38 -1.10 -0.84
C 0.21 -0.26 -0.40
C 0.31 1.14 -0.99
S -1.12 2.25 -0.92
S -0.22 0.72 3.45
C -0.75 0.48 1.93
C -0.25 -0.55 1.03
C -1.08 -0.95 -0.18
H 1.41 -1.19 -1.93
H 2.33 -0.66 -0.51
H 1.32 -2.10 -0.42
H 1.17 1.66 -0.56
H 0.51 1.03 -2.05
H -0.83 2.84 0.24
H -1.54 1.12 1.54
H 0.32 -1.32 1.52
H -1.99 -0.37 -0.33
H -1.15 -2.00 -0.42

Changing bonds at start, saddle and product (Å; atoms numbered as listed): S4–S5 2.04, 3.79, 4.72; C6–H14 1.09, 1.09, 2.90; S4–H14 3.07, 2.64, 1.34


CC(O)/C=C/F → C=C/C=C/F.O (loss of water)

Reactant (Å):
C 0.94 -1.07 -0.96
C -0.26 -0.26 -0.49
O -1.36 -1.16 -0.45
C -0.03 0.35 0.86
C -0.15 1.65 1.06
F 0.06 2.20 2.27
H 0.73 -1.51 -1.93
H 1.14 -1.87 -0.25
H 1.81 -0.43 -1.03
H -0.46 0.54 -1.21
H -2.12 -0.69 -0.10
H 0.24 -0.31 1.68
H -0.42 2.38 0.31

Transition state (Å), 69.4 kcal/mol above it:
C 1.07 -1.08 -0.86
C 0.12 -0.06 -0.58
O -1.25 -1.43 -0.28
C 0.18 0.70 0.66
C -0.45 1.86 0.78
F -0.36 2.60 1.89
H 1.28 -1.28 -1.90
H -0.01 -1.80 -0.49
H 1.89 -1.19 -0.17
H -0.45 0.38 -1.38
H -1.63 -1.52 0.60
H 0.79 0.32 1.48
H -1.07 2.32 0.03

Product (Å), at 8.7 kcal/mol:
C 1.33 -0.86 -0.91
C 0.55 0.20 -0.67
O -1.90 -2.03 -0.32
C 0.53 0.92 0.59
C -0.30 1.94 0.80
F -0.32 2.60 1.96
H 1.31 -1.36 -1.86
H -1.01 -1.67 -0.29
H 2.02 -1.22 -0.16
H -0.13 0.54 -1.44
H -2.13 -2.19 0.59
H 1.20 0.62 1.38
H -1.02 2.32 0.08

Bond lengths, start to saddle to product (Å; atoms in order): C1–H8 1.09, 1.35, 2.56; C2–O3 1.43, 1.96, 3.33; O3–H8 2.61, 1.30, 0.96


O=C1CC=CC1=S → C=C/C=C1/SC1=O ([1,5] shift of a group)

Reactant (Å):
O -1.46 -1.45 -1.21
C -0.69 -0.76 -0.60
C -1.04 0.46 0.24
C 0.30 0.91 0.74
C 1.31 0.13 0.31
C 0.82 -0.94 -0.54
S 1.65 -2.11 -1.29
H -1.53 1.21 -0.37
H -1.73 0.19 1.04
H 0.43 1.77 1.39
H 2.36 0.26 0.54

Transition state (Å), 38.8 kcal/mol above it:
O -1.21 -0.81 -1.95
C -0.45 -0.74 -1.09
C -1.10 0.48 0.74
C 0.17 0.99 0.66
C 1.22 0.14 0.28
C 0.86 -0.96 -0.50
S 1.55 -2.41 -0.95
H -1.97 1.13 0.74
H -1.26 -0.54 1.06
H 0.35 2.05 0.79
H 2.27 0.33 0.48

Product (Å), at 28.2 kcal/mol:
O -1.25 -1.93 -1.40
C -0.14 -1.70 -1.08
C -1.17 1.05 0.53
C 0.15 1.11 0.76
C 1.14 0.14 0.30
C 0.85 -0.95 -0.43
S 1.57 -2.36 -1.22
H -1.82 1.82 0.91
H -1.62 0.25 -0.03
H 0.55 1.94 1.33
H 2.17 0.30 0.57

Bond lengths, start to saddle to product (Å; atoms in order): C2–C3 1.52, 2.30, 3.35; C2–S7 2.79, 2.62, 1.84